Calculated relative energies of isomers, kJ/mol (gas phase, no zero-point energy; best shapes found; from a machine-learned potential)

C[C@@H]1C=C[C@H](O)N1C  0
C[C@@H]1C=C[C@@H](C)N1O  129 ± 2
C[C@@H]1C[C@@H]2ON1[C@@H]2C  186 ± 2
C[C@@H]1C[C@H]2ON1[C@@H]2C  190 ± 2
C/C=C\[C@@H]1[C@@H](C)N1O  222 ± 2

---

C=C1CCC(F)(C(C)=O)S1  0
C=C1CCC(F)(C(=C)O)S1  44 ± 3
O[C@@]12CC(=S)CC[C@]1(F)C2  92 ± 3
C=C(O)/C(F)=C/CC(C)=S  106 ± 3
[O-]C1=C(F)CCC(=[SH+])CC1  225 ± 9

---

C[C@H](Cl)C[C@@H](N)CF  0
CC[C@@H](Cl)[C@@H](N)CF  4 ± 2
CC[C@@H](Cl)[C@@H]([NH3+])[CH-]F  294 ± 2

---

CC(N)C(=O)C(C)(C)F  0
C/C(N)=C(\O)C(C)(C)F  45 ± 3
C/C(N)=C(/F)C(C)(C)O  53 ± 3
CC(=[NH2+])C([O-])C(C)(C)F  176 ± 3

---

CN(C=O)CP(C)C  0
CC1OP(C)CN1C  1 ± 2
CN1CP(C)CC1O  34 ± 2
C/N=C/OCP(C)C  77 ± 2

---

CN(C)C(O)CC#N  0
CN(C)C(C)(O)C#N  6 ± 2
CN(C)C1(O)CC1=N  165 ± 2

---

C=C/C(=C\F)CC(N)=O  0
NC/C=C1\CC(=O)C1F  127 ± 3
O=C1C[C@@H]([C@@H]2CN2)[C@@H]1F  148 ± 3
N/C=C/[C@@]12C[C@]1(O)[C@H]2F  235 ± 3

---

COC(=O)COC=N  0
COC12COCN1O2  265 ± 2
COC1=COCN1O  274 ± 2

---

CCC1OC=CS1  0
CS/C=C\CC=O  16 ± 2
C=CO/C=C\SC  89 ± 2
CS[C@@H]1C[C@@H]2O[C@@H]21  138 ± 2
C=COC[C]SC  264 ± 2

---

CCC1=NNCCC1CC  0
C/C=C(CC)/C(CC)=N\N  57 ± 3
CCC(CC)=C(CC)N=N  74 ± 3
C=C(CC)/C(CC)=N\NC  84 ± 3
CCC(N=N)C1(CC)CC1  127 ± 3